Computed reactant, transition state and product (gas phase, electronic energies; ±0.7 kcal/mol)

C=CO[C@@H](C(N)=O)[C@H](C)S → C=CO[C@@H](C(=N)O)[C@H](C)S ([1,3] hydrogen shift)

21
reactant, positions in Å
C -0.5 -1.2 -2.5
C -0.7 -1.8 -1.3
O -0.4 -1.2 -0.1
C 0.0 0.1 -0.1
C -1.1 1.1 -0.4
N -0.7 2.4 -0.7
O -2.2 0.8 -0.5
C 0.7 0.4 1.3
C 1.8 -0.6 1.6
S -0.6 0.4 2.6
H -0.8 -1.8 -3.4
H -0.2 -0.2 -2.7
H -1.0 -2.8 -1.2
H 0.8 0.2 -0.8
H -1.4 3.1 -0.8
H 0.3 2.7 -0.5
H 1.1 1.4 1.3
H 2.3 -0.3 2.5
H 2.5 -0.6 0.8
H 1.4 -1.6 1.7
H -1.2 -0.7 2.2

21
transition state, 46 kcal/mol above the reactant
C -0.5 -1.1 -2.5
C -0.7 -1.7 -1.3
O -0.5 -1.1 -0.1
C 0.1 0.2 -0.1
C -0.9 1.2 -0.4
N -0.6 2.5 -0.7
O -2.1 1.0 -0.5
C 0.7 0.4 1.3
C 1.8 -0.7 1.6
S -0.5 0.5 2.6
H -0.8 -1.7 -3.4
H -0.2 -0.1 -2.7
H -1.1 -2.7 -1.2
H 0.9 0.2 -0.8
H -2.0 2.3 -0.8
H 0.3 2.9 -0.7
H 1.2 1.4 1.3
H 2.3 -0.4 2.5
H 2.6 -0.6 0.8
H 1.4 -1.7 1.6
H -1.1 -0.7 2.3

21
product, 11 kcal/mol relative to the reactant
C -0.4 -1.0 -2.5
C -0.7 -1.6 -1.4
O -0.5 -1.1 -0.1
C 0.1 0.2 -0.1
C -0.8 1.3 -0.5
N -0.5 2.5 -0.8
O -2.1 1.0 -0.4
C 0.7 0.4 1.3
C 1.8 -0.6 1.6
S -0.6 0.5 2.6
H -0.7 -1.6 -3.4
H -0.1 -0.0 -2.7
H -1.1 -2.6 -1.3
H 1.0 0.2 -0.8
H -2.6 1.8 -0.6
H 0.5 2.6 -0.8
H 1.1 1.4 1.4
H 2.2 -0.4 2.6
H 2.5 -0.6 0.9
H 1.3 -1.6 1.6
H -1.1 -0.7 2.3

Bond lengths, start to saddle to product (Å; atoms in order): N6-H15 1.00, 1.32, 2.26; O7-H15 2.50, 1.33, 0.97